Loss of acetylene, calculated (gas phase, no zero-point energy; products apart; closed-shell steps only; from a machine-learned potential)

(barrier, reaction energy; kJ/mol)
C=CCO[C@@H](CC)[C@@H](C)[SiH3] → C#C.CC[C@H](OC)[C@@H](C)[SiH3]: 420 ± 3, 165 ± 3
C=CN1C=C1CCl → C#C.ClCC1=NC1: 174 ± 2, 10 ± 2
C=COC#CCCl → C#C.O=C=CCCl: 188 ± 2, -3 ± 2
C=CC(Cl)(C(N)=O)C(C)(C)C → C#C.CC(C)(C)/C(Cl)=C(\N)O: 367 ± 3, 257 ± 3
C#CC(CO)CC(C)C → C#C.CC(C)/C=C\CO: 434 ± 2, 125 ± 2
C=CN1C=C1CCl → C#C.ClCC1C=N1: 182 ± 2, 13 ± 2